Loss of propene, calculated (gas phase, electronic energies; products apart; closed-shell steps only; from a machine-learned potential, ±2 kJ/mol)

barrier, reaction energy in kJ/mol
C#CCSCCC | C#CCS.C=CC | 295 | 101
BCC(C)OC(O)=S | BOC(O)=S.C=CC | 68 | -22
C=CCCC(O)[Si](C)(C)C | C=C(O)[Si](C)(C)C.C=CC | 215 | 65
C=CCC(O)CSC | C=CC.CSCC=O | 194 | 64
C=CCC(O)CCF | C=CC.O=CCCF | 387 | 68
C=CCC(O)CCF | C=CC.O/C=C\CF | 255 | 98
C=C1CNCC1C(C)C | C=CC.CC1=CCNC1 | 243 | 91
C=CCC(O)CB(O)O | C=CC.O=CCB(O)O | 182 | 55
C=CCC(O)CSC | C=CC.CS/C=C/O | 258 | 99
C=CCC(O)CB(O)O | C=CC.O/C=C/B(O)O | 268 | 86